Computed reactions and their energies (gas phase, no zero-point energy; from a machine-learned potential, ±0.6 kcal/mol)

reactant: C=C(C=O)[C@:1]1(C)[O:2][C@H:3]1[F:4]
product: C=C(C=O)[C:1](C)([CH:3]=[O:2])[F:4]
bonds: broken C1–O2, C3–F4; formed C1–F4
reaction energy: -13.1 kcal/mol

reactant: C[C@@:2]1(C(C=O)=[CH2:1])[O:3][C@H:4]1F
product: C/[C:2](=C(\C=O)[CH3:1])[C:4](F)=[O:3]
bonds: broken C2–O3, C4–H5; formed C1–H5
reaction energy: -31.2 kcal/mol

reactant: C[C@:2]1(C(C=O)=[CH2:1])[C@H](F)[O:3]1
product: C[C:2]1=C(C=O)[CH2:1][O:3]C1F
bonds: broken C2–O3; formed C1–O3
reaction energy: -22.5 kcal/mol

reactant: C=C(C=O)[C@@:1]1([CH3:2])[C@H](F)[O:3]1
product: C=C(C=O)[C:1](C(F)[OH:3])=[CH2:2]
bonds: broken C1–O3, C2–H4; formed O3–H4
reaction energy: -10.6 kcal/mol

reactant: C=C(C=O)[C@@:1]1(C)[O:2][C@@H:3]1F
product: C=C(C=O)[CH:1](C)[C:3](F)=[O:2]
bonds: broken C1–O2, C3–H4; formed C1–H4
reaction energy: -32.3 kcal/mol

reactant: C=[C:1]([CH:2]=O)[C@@:3]1(C)[C@H](F)[O:4]1
product: C=[C:1]=[C:3](C)C(F)[O:4][CH:2]=O
bonds: broken C1–C2, C3–O4; formed C2–O4
reaction energy: -4.1 kcal/mol